[R]CN[O-] ([1,3] hydrogen shift): calculated barriers against R (gas phase, electronic energies; lowest routes found; from a machine-learned potential)

R = formyl: O=CCN[O-] → [O-]/C=C/NO

barrier, kJ/mol
O=C(O)CN[O-] → [O-]/C(O)=C\NO: 72 ± 2
COC(=O)CN[O-] → CO/C([O-])=C\NO: 82 ± 2
O=CCN[O-] → [O-]/C=C/NO: 83 ± 2
O=[N+]([O-])CN[O-] → [O-][N+]([O-])=CNO: 85 ± 2
CC(=O)CN[O-] → C/C([O-])=C\NO: 91 ± 2
N#Cc1ccc(CN[O-])cc1 → N#Cc1ccc([CH-]NO)cc1: 92 ± 3
[O-]NCc1ccncc1 → ONC=C1C=C[N-]C=C1: 97 ± 3
[O-]NCc1ccc(C(F)(F)F)cc1 → ON[CH-]c1ccc(C(F)(F)F)cc1: 101 ± 4
CS(=O)CN[O-] → C/S([O-])=C\NO: 116 ± 2
CC(=O)OCN[O-] → CC(=O)O[CH-]NO: 124 ± 2
[O-]NCF → ON[CH-]F: 144 ± 1
COCN[O-] → CO[CH-]NO: 145 ± 2
[O-]NCOc1ccccc1 → ON[CH-]Oc1ccccc1: 147 ± 3